Calculated reactions, lowest barriers found (gas phase, electronic energies; reactants and products apart; closed-shell steps only)

C=C[C@H]1C[C@]1(C)C=C

| product | reaction energy (kcal/mol) | barrier (kcal/mol) | kind |
|---|---|---|---|
| C=CC(=C)C/C=C\C | -8.4 ± 0.3 | 33.6 ± 0.3 |  |
| C=CC(=C)/C(C)=C\C | -11.6 ± 0.3 | 64.4 ± 2.0 |  |

---

CCCNC(C)(C)[SiH3]

| product | reaction energy (kcal/mol) | barrier (kcal/mol) | kind |
|---|---|---|---|
| CCC[NH2+]C(C)(C)[SiH2-] | 39.1 ± 0.6 | 54.4 ± 0.6 | [1,3] hydrogen shift |
| CCCN[SiH2]C(C)C | -27.6 ± 0.6 | 61.8 ± 0.6 |  |
| C.CCC/N=C(\C)[SiH3] | 12.8 ± 0.6 | 77.0 ± 2.1 | loss of methane |

---

CN(C)N(S)/C=C1/CO1

| product | reaction energy (kcal/mol) | barrier (kcal/mol) | kind |
|---|---|---|---|
| C=C([O-])/C=[N+](/S)N(C)C | -2.7 ± 0.6 | 26.7 ± 2.1 | ring opening |
| CN(C)/N=C\C1(S)CO1 | -25.3 ± 0.6 | 34.0 ± 2.1 | [1,3] shift of a group |
| C=NC.S/N=C/C1CO1 | -18.2 ± 0.6 | 44.8 ± 2.1 |  |
| C[NH+](C)N(S)/[C-]=C1/CO1 | 56.1 ± 0.6 | 58.7 ± 0.6 | [1,3] hydrogen shift |

---

C[C@H]1C[C@@](C)(N=N)C1=S

| product | reaction energy (kcal/mol) | barrier (kcal/mol) | kind |
|---|---|---|---|
| CC1=C(S)C(C)C1.N#N | -47.1 ± 0.6 | 5.8 ± 0.6 | loss of nitrogen |
| C[C@H]1C[C@]2(C)S[C@H]12.N#N | -48.9 ± 0.6 | 30.1 ± 0.6 | loss of nitrogen |
| C/C([N+]#N)=C(/[S-])C(C)C | -18.2 ± 0.7 | 59.4 ± 0.7 |  |
| C=C(CC(C)C=S)N=N | 1.3 ± 0.6 | 73.4 ± 0.6 |  |

---

C=NC(O)=S.O=C(F)CO

| product | reaction energy (kcal/mol) | barrier (kcal/mol) | kind |
|---|---|---|---|
| C=NC(=O)SC(O)(F)CO | -8.7 ± 0.7 | 5.7 ± 0.7 | addition |
| OCC1(F)OCN=C(O)S1 | -14.3 ± 0.7 | 13.2 ± 0.7 | [4+2] cycloaddition |
| C=NC(O)(S)OCC(=O)F | -2.7 ± 0.7 | 35.2 ± 0.7 | addition |
| O=C(F)C(O)C/N=C(/O)S | -22.1 ± 0.7 | 37.7 ± 0.7 | addition |
| C=NC(O)(S)O/C(F)=C\O | 21.9 ± 0.7 | 42.4 ± 0.7 | addition |

---

CC[C@H](ON)[C@@](C)(F)P

| product | reaction energy (kcal/mol) | barrier (kcal/mol) | kind |
|---|---|---|---|
| CCC(ON)C(C)=P.F | 10.1 ± 0.6 | 49.6 ± 0.6 | loss of hydrogen fluoride |
| C=C(P)C(CC)ON.F | 13.1 ± 0.6 | 58.7 ± 0.6 | loss of hydrogen fluoride |
| CC/C(ON)=C(/C)P.F | 9.8 ± 0.6 | 60.2 ± 0.6 | loss of hydrogen fluoride |
| C/C=C/C(C)(F)P.NO | 16.9 ± 0.6 | 67.1 ± 0.7 |  |